Isomers by computed energy, kJ/mol (gas phase, no zero-point energy; best shapes found; from a machine-learned potential, ±3 kJ/mol)

| isomer | energy |
|---|---|
| N[C@H]1C=C=N[C@@H](F)COC1 | 0 |
| C#CN1[C@@H](F)COC[C@H]1N | 36 |
| C=C=NC(F)COCC=N | 40 |
| C=C=NC(N)CO/C=C/F | 65 |

| isomer | energy |
|---|---|
| C=NC1CC=CCC1 | 0 |
| CN1[C@H]2C=C[C@@H]1CC2 | 27 |
| C=CC1CC=CN1C | 42 |
| CN1[C@H]2C=CCC[C@H]21 | 56 |